Loss of methanethiol, calculated (gas phase, electronic energies; products apart; closed-shell steps only; ±0.6 kcal/mol)

reaction energy in kcal/mol
CS[SiH2]C(C)CN | CC(=[SiH2])CN.CS | 64
C=CN1O[C@@H](C)[C@@]1(N)SC | C=CN1OC(C)C1=N.CS | 14
CCCC(COC)SC | CC/C=C/COC.CS | 22
CC(C)C(N)(N)CS | CC(C)C(=N)N.CS | 10
CSC1COCNO1 | C1=CONCO1.CS | 22
CC#CC(=C=O)SC | C=C=C=C=C=O.CS | 42
CS[C@@]1(O)CN=N[C@H]1F | CS.O=C1CN=NC1F | 19